[R]C1=CC(=O)C=CC1=O with silane (addition): calculated barriers for 8 substituents R (gas phase, electronic energies; relative to separate molecules; closed-shell steps only; lowest routes found; ±0.8 kcal/mol)

R = formyl: O=CC1=CC(=O)C=CC1=O.[SiH4] → O=CC1=CC(=O)CC=C1O[SiH3]

R,barrier / kcal/mol,reaction energy / kcal/mol
H,63,-40
dimethylphosphino,60,-40
hydroxymethyl,64,-38
carboxy,59,-40
2-thienyl,60,-38
formyl,63,-39
chloro,62,-39
dihydroxyboryl,64,-37